Calculated reactions (electronic energies, gas phase)

Reactant: C=C1CC(C=N)[SiH2]1
Product: C=C1CNC=C[SiH2]1
Barrier: 43.9 ± 0.5 kcal/mol

Reactant: C=C1CC(C=N)[SiH2]1
Product: C[C@]12C[C@H](C=N1)[SiH2]2
Barrier: 77.3 ± 0.5 kcal/mol

Reactant: O=C(F)[C@H]1[C@H]2SC(=O)N12
Product: O=C=NC(C=S)C(=O)F
Barrier: 19.3 ± 0.6 kcal/mol

Reactant: O=C(F)[C@H]1[C@H]2SC(=O)N12
Product: O=C=N[C@@H]1S[C@@H]1C(=O)F
Barrier: 42.2 ± 2.1 kcal/mol

Reactant: O=C(F)[C@H]1[C@H]2SC(=O)N12
Product: O=C(F)C1C=N1.O=C=S
Barrier: 43.5 ± 0.6 kcal/mol